[4+2] cycloaddition: 15 computed examples (electronic energies, gas phase; relative to separate molecules; closed-shell steps only; from a machine-learned potential)

barrier, reaction energy in kcal/mol
C=NC#CBO.O=N/C=C/F | OBC1=C=NCON1/C=C/F | 15.4 ± 0.8 | -13.5 ± 0.8
C1=CCC=C1.O=C/C=C\c1cccs1 | O=C[C@@H]1[C@H](c2cccs2)[C@@H]2C=C[C@H]1C2 | 16.1 ± 1.0 | -23.6 ± 1.0
C=C/C=C/OC.C=CC=O | CO[C@@H]1C=CC[C@H](C=O)C1 | 20.0 ± 0.4 | -37.4 ± 0.4
C=COC.CP(C)/C=C/C=O | CO[C@@H]1C[C@H](P(C)C)C=CO1 | 20.4 ± 0.8 | -28.9 ± 0.8
C=CO.O=C/C=C/C1CO1 | O[C@@H]1C[C@H]([C@H]2CO2)C=CO1 | 22.0 ± 0.4 | -30.8 ± 0.4
C=C/C=C/OC.NC/C=C/C=O | C=C[C@@H]1[C@@H](OC)OC=C[C@@H]1CN | 27.4 ± 0.8 | -25.2 ± 0.8
O=C/C=C\Br.c1c[nH]cn1 | Br/C=C\[C@@H]1O[C@H]2C=N[C@@H]1N2 | 29.2 ± 0.7 | 13.8 ± 0.7
O=C/C=C\Cl.c1c[nH]cn1 | Cl[C@@H]1C=CO[C@H]2N=CN[C@@H]12 | 29.4 ± 0.7 | -9.8 ± 0.7
C1=CCC=C1.CC(C)/C=C/C=O | CC(C)[C@@H]1C=CO[C@H]2CC=C[C@H]21 | 29.9 ± 0.5 | -20.3 ± 0.5
C=CC=C.CC(=O)/C=C/C=O | CC1(/C=C/C=O)CC=CCO1 | 30.0 ± 0.5 | -20.4 ± 0.5
C#CCCN.c1cc[nH]c1 | NCCC1=C[C@@H]2C=C[C@H]1N2 | 34.3 ± 0.7 | -4.1 ± 0.7
CN(C)/C=C/C=O.c1ccoc1 | CN(C)[C@@H]1C=CO[C@H]2C=CO[C@H]21 | 36.6 ± 0.8 | 1.9 ± 0.9
O=C/C=C/c1ccc(F)cc1.c1c[nH]cn1 | O=C[C@@H]1C=C2C=CC(F)=C[C@@H]2[C@H]2N=CN[C@@H]12 | 37.1 ± 1.1 | 7.4 ± 1.1
C=[N+]=[N-].NCc1ccncc1 | C=[N+]1[N-][C@@H]2C=N[C@H]1C=C2CN | 41.7 ± 0.8 | 24.3 ± 0.8
NCCC(=O)O.Oc1ccccc1 | NCC[C@@]1(O)O[C@]2(O)C=C[C@H]1C=C2 | 55.3 ± 0.9 | 36.6 ± 0.9